CN(C)CCl with 6 partners: lowest computed barriers found (gas phase, electronic energies; relative to separate molecules; products apart, ions in contact; closed-shell steps only; machine-learned potential, ±0.5 kcal/mol)

| partner | products | barrier (kcal/mol) | reaction energy (kcal/mol) |
|---|---|---|---|
| hydrogen bromide | CN(C)CBr.Cl | 7 | -3 |
| dimethylborane | C.C[BH-](Cl)C=[N+](C)C | 41 | -21 |
| methanethiol | C[NH+](C)CCS.[Cl-] | 47 | -16 |
| 1-methoxybutadiene | C/C=C\[C@@H](OC)[C@@H](Cl)N(C)C | 54 | -17 |
| hydrogen cyanide | C[N+]1(C)C=NC1.[Cl-] | 56 | +30 |
| hydrazine | CNC.NNCCl | 90 | +2 |